[R]C1CO1 with ethanol: calculated barriers against R (gas phase, electronic energies; relative to separate molecules; closed-shell steps only; lowest routes found; from a machine-learned potential)

R = difluoromethyl: CCO.FC(F)C1CO1 → CCOC(CO)C(F)F

| R | barrier (kcal/mol) | reaction energy (kcal/mol) |
|---|---|---|
| mercapto | 34.0 ± 0.5 | -33.0 ± 0.5 |
| silyl | 43.9 ± 0.5 | -27.9 ± 0.5 |
| formyl | 45.3 ± 0.3 | -27.4 ± 0.3 |
| bromo | 47.6 ± 0.5 | -36.0 ± 0.5 |
| difluoromethyl | 53.1 ± 0.7 | -28.2 ± 0.6 |
| methylsulfonyl | 58.9 ± 0.7 | -32.6 ± 0.7 |